Loss of isocyanic acid, calculated reaction energy and barrier (gas phase, electronic energies; products apart; closed-shell steps only; ±0.03 eV)

reaction energy, barrier in eV
NC(=O)SC#COC1=CCO1 | N=C=O.S=C=COC1=CCO1 | +0.01 | 1.77
CC1=CC1N=C=O | C=C1C=C1.N=C=O | +1.22 | 2.13
C=C(C(N)=O)C(C)(C)C | C=CC(C)(C)C.N=C=O | +0.71 | 3.38
NC(=O)c1cccc(CCl)c1 | ClCc1ccccc1.N=C=O | +0.76 | 3.54
CSC(=O)CCC(N)=O | CCC(=O)SC.N=C=O | +0.73 | 3.75
NC(=O)CCC(=O)c1ccncc1 | CCC(=O)c1ccncc1.N=C=O | +0.75 | 3.76
NC(=O)CCC(=O)C1CC1 | CCC(=O)C1CC1.N=C=O | +0.78 | 3.77
NC(=O)CCC(=O)S | CCC(=O)S.N=C=O | +0.72 | 3.79
C#CC(=O)CCC(N)=O | C#CC(=O)CC.N=C=O | +0.74 | 3.80
NC(=O)CCC(=O)C(F)F | CCC(=O)C(F)F.N=C=O | +0.73 | 3.81
NC(=O)CCC(=O)CO | CCC(=O)CO.N=C=O | +0.76 | 3.83
CS(=O)C(=O)CCC(=O)C(N)=O | CS(=O)C(=O)CCC=O.N=C=O | +0.88 | 4.39